Computed barriers and reaction energies (electronic energies, gas phase; relative to separate molecules; products apart, ions in contact; closed-shell steps only; from a machine-learned potential)

C=C1S[NH:3][S:2][CH2:1]1>>C=C(S[N:3]=[S:2])[CH3:1]
broken C1–S2, N3–H4; formed C1–H4
activation energy 280 ± 9 kJ/mol, energy change 72 ± 9 kJ/mol

C=[C:1]1CS[NH:2][S:3]1>>C=[CH:1]CS[N:2]=[S:3]
broken C1–S3, N2–H4; formed C1–H4
activation energy 323 ± 2 kJ/mol, energy change 80 ± 2 kJ/mol

C1(=[CH2:1])[CH2:2][S:3][NH:4][S:5]1>>C1(=[S:5])[CH2:1][CH2:2]1.[S:3]=[NH:4]
broken C2–S3, N4–S5; formed C1–C2
activation energy 332 ± 2 kJ/mol, energy change 258 ± 9 kJ/mol


CCB(O)/[CH:2]=C(\C)C=[CH2:1]>>CCB(O)[CH:2]1C(C)=C[CH2:1]1
formed C1–C2
activation energy 190 ± 3 kJ/mol, energy change 41 ± 3 kJ/mol

CCB(O)/C=[C:3](\C)[CH:2]=[CH2:1]>>CCB(O)/C=[CH:3]\C.[CH:1]#[CH:2]
broken C1–H4, C2–C3; formed C3–H4
activation energy 470 ± 3 kJ/mol, energy change 191 ± 3 kJ/mol


C=NS[NH2:1].CC(C=O)[CH:2]=[O:3]>>C=NS[NH:1][C@H:2]([C@H](C)C=O)[OH:3]
broken N1–H4; formed N1–C2, H4–O3
activation energy 140 ± 3 kJ/mol, energy change -75 ± 3 kJ/mol

C=NS[NH2:1].C[CH:2](C=O)[CH:3]=O>>C=NS[NH:1][CH:3]=O.C[CH2:2]C=O
broken N1–H4, C2–C3; formed N1–C3, H4–C2
activation energy 212 ± 3 kJ/mol, energy change -19 ± 3 kJ/mol


C[C@:1]1([C@H]2NO2)C(=[S:3])[O:2]1>>C[C@@:1]1([C@H]2NO2)C(=[O:2])[S:3]1
broken C1–O2; formed C1–S3
activation energy 85 ± 2 kJ/mol, energy change -69 ± 2 kJ/mol

C[C@@:1]1([C@H]2NO2)[O:2][C:3]1=S>>C[C:1](C1NO1)=[O:2].[S+]#[C-:3]
broken C1–C3, O2–C3
activation energy 171 ± 2 kJ/mol, energy change 90 ± 2 kJ/mol

C[C@@]1([C@H:1]2[NH:2][O:3]2)OC1=S>>CC1([C:1]([NH2:2])=[O:3])OC1=S
broken C1–H4, N2–O3; formed N2–H4
activation energy 173 ± 9 kJ/mol, energy change -297 ± 2 kJ/mol


CC(=S)C([OH:1])=[C:2]=C=O>>CC(=S)C(=[O:1])[CH:2]=C=O
broken O1–H3; formed C2–H3
activation energy 147 ± 2 kJ/mol, energy change -78 ± 2 kJ/mol

O=C=[C:4]=C(C([CH3:1])=[S:2])[OH:3]>>O=C=[CH:4]C(C(=[CH2:1])[SH:2])=[O:3]
broken C1–H5, O3–H6; formed S2–H6, C4–H5
activation energy 152 ± 3 kJ/mol, energy change -63 ± 2 kJ/mol

CC(=S)C(=C=C=[O:2])[OH:1]>>CC(=S)C(C#C[OH:2])=[O:1]
broken O1–H3; formed O2–H3
activation energy 243 ± 3 kJ/mol, energy change 86 ± 2 kJ/mol

C(=C=[O:4])=C(C([CH3:1])=[S:2])[OH:3]>>C(#C[OH:4])C(C(=[CH2:1])[SH:2])=[O:3]
broken C1–H5, O3–H6; formed S2–H6, O4–H5
activation energy 272 ± 2 kJ/mol, energy change 83 ± 3 kJ/mol

O=[C:4]=C=[C:3](O)[C:2](=S)[CH3:1]>>O=[CH:4]C#[C:3]O.S=[C:2]=[CH2:1]
broken C1–H5, C2–C3; formed C4–H5
activation energy 329 ± 2 kJ/mol, energy change 221 ± 2 kJ/mol


O=[C:1](Br)[O:2][CH:3](Cl)[Cl:4]>>Cl[CH:3]=[O:2].O=[C:1](Br)[Cl:4]
broken C1–O2, C3–Cl4; formed C1–Cl4
activation energy 199 ± 2 kJ/mol, energy change 30 ± 2 kJ/mol

Cl[CH:4](Cl)[O:3][C:2](Br)=[O:1]>>Br[C:2][OH:1].Cl[C:4](Cl)=[O:3]
broken C2–O3, C4–H5; formed O1–H5
activation energy 386 ± 3 kJ/mol, energy change 227 ± 2 kJ/mol


C/C=C(\OC)[CH:1]([OH:2])[OH:3]>>C/C=C(\OC)[CH:1]=[O:2].[OH2:3]
broken C1–O3, O2–H4; formed O3–H4
activation energy 188 ± 1 kJ/mol, energy change 28 ± 1 kJ/mol

C/C=[C:1](\OC)[CH:2](O)[OH:3]>>C/C=[CH:1]\OC.O[CH:2]=[O:3]
broken C1–C2, O3–H4; formed C1–H4
activation energy 324 ± 1 kJ/mol, energy change 6 ± 1 kJ/mol

CO/C(=C\[CH3:1])[CH:2](O)[OH:3]>>CO/C(C=[CH2:1])=[CH:2]\O.[OH2:3]
broken C1–H4, C2–O3; formed O3–H4
activation energy 342 ± 1 kJ/mol, energy change 62 ± 1 kJ/mol

C/C=C(\OC)[CH:1](O)[OH:2]>>C/C=C(\OC)[C:1](O)=[O:2].[H:3][H:4]
broken C1–H3, O2–H4; formed H3–H4
activation energy 343 ± 2 kJ/mol, energy change 33 ± 1 kJ/mol


C[C:1]1([NH:2]N)[SiH2][CH2:3]1>>C/[C:1]([SiH2][CH3:3])=[N:2]\N
broken C1–C3, N2–H4; formed C3–H4
activation energy 147 ± 2 kJ/mol, energy change -138 ± 2 kJ/mol

C[C:1]1([NH:2][NH2:3])[SiH2][CH2:4]1>>C[C:1]([SiH2][CH2:4][NH2:3])=[NH:2]
broken C1–C4, N2–N3; formed N3–C4
activation energy 214 ± 9 kJ/mol, energy change -166 ± 2 kJ/mol


COCc1ccc(F)c[cH:1]1.C[S+](C)[CH2-:2]>>COCC1=C[CH-]C(F)=C[CH:1]1[CH2:2][S+](C)C
formed C1–C2
activation energy 126 ± 4 kJ/mol, energy change 79 ± 4 kJ/mol


CC[C:2](CC)([BH:1]C)[F:3]>>CC[CH:2](CC)[B:1](C)[F:3]
broken B1–H4, C2–F3; formed B1–F3, C2–H4
activation energy 63 ± 2 kJ/mol, energy change -217 ± 2 kJ/mol

CB[C:1](CC)([F:2])[CH2:3]C>>CB/[C:1](CC)=[CH:3]\C.[FH:2]
broken C1–F2, C3–H4; formed F2–H4
activation energy 228 ± 2 kJ/mol, energy change 39 ± 2 kJ/mol

CB[C:1](CC)([F:2])[CH2:3]C>>CB/[C:1](CC)=[CH:3]/C.[FH:2]
broken C1–F2, C3–H4; formed F2–H4
activation energy 244 ± 2 kJ/mol, energy change 36 ± 2 kJ/mol

CC[C:3](F)(CC)[BH:2][CH3:1]>>CC[CH:3](F)CC.[CH2:1]=[BH:2]
broken C1–H4, B2–C3; formed C3–H4
activation energy 264 ± 2 kJ/mol, energy change 191 ± 2 kJ/mol


CCC[CH:2](C#[CH:1])[CH2:3][SH:4]>>CCC[CH:2]=C=[CH2:1].[CH2:3]=[S:4]
broken C2–C3, S4–H5; formed C1–H5
activation energy 182 ± 2 kJ/mol, energy change 112 ± 2 kJ/mol

CCCC(C[SH:3])[C:2]#[CH:1]>>CCCC1C[S:3][C:2]1=[CH2:1]
broken S3–H4; formed C1–H4, C2–S3
activation energy 286 ± 2 kJ/mol, energy change -73 ± 2 kJ/mol

C#C[CH:1](CCC)[CH2:2][SH:3]>>C#C[C:1](CCC)=[CH2:2].[SH2:3]
broken C1–H4, C2–S3; formed S3–H4
activation energy 310 ± 2 kJ/mol, energy change 74 ± 2 kJ/mol

SCC(CC[CH3:3])[C:2]#[CH:1]>>SCC1CC[CH2:3][C:2]1=[CH2:1]
broken C3–H4; formed C1–H4, C2–C3
activation energy 332 ± 2 kJ/mol, energy change -122 ± 2 kJ/mol


CC1([N:1](N)[S:2]OC(=O)F)CC1>>CC1([N:1]=[NH2+])CC1.O=C(F)O[S-:2]
broken N1–S2
activation energy 187 ± 3 kJ/mol, energy change 146 ± 3 kJ/mol

C[C:1]1(N(N)S[O:2][C:3](=O)F)C[CH2:4]1>>C/[C:1](C[CH2:4][C:3](=O)F)=[N+](/N)S[O-:2]
broken C1–C4, O2–C3; formed C3–C4
activation energy 227 ± 3 kJ/mol, energy change -9 ± 3 kJ/mol

CC1(N(SO[C:2](F)=[O:3])[NH2:1])CC1>>CC1(N2SO[C:2](F)([OH:3])[NH:1]2)CC1
broken N1–H4; formed N1–C2, O3–H4
activation energy 227 ± 3 kJ/mol, energy change 50 ± 3 kJ/mol

CC1([N:1](SOC(=O)F)[NH2:2])[CH2:3][CH2:4]1>>CC1([CH2:3][NH2:2])[N:1](SOC(=O)F)[CH2:4]1
broken N1–N2, C3–C4; formed N1–C4, N2–C3
activation energy 348 ± 9 kJ/mol, energy change -33 ± 3 kJ/mol